Isomers, calculated energies in kcal/mol (electronic energies, gas phase; best shapes found)

O=C(Br)C1=NCC=C1Cl < C=CC(Cl)=C=NC(=O)Br < O=C(Br)N1[C]C(Cl)=CC1 < O=C(Br)N1[C@@H]2C(Cl)=C[C@@H]21 < O=C(Br)[N+]1=CCC(Cl)=[C-]1
0.0, 28.3 ± 0.6, 33.2 ± 0.6, 49.0 ± 0.7, 59.3 ± 0.7

C/C=C\C1=C(C)NC(N)NO1 < C=C1NC(N)NO/C1=C/CC < C/C=C\C(ONC=N)=C(/C)N < C/C=C\C(ON)=C(/C)NC=N < C/C=C\C1=C(C)[N-]C([NH3+])NO1
0.0, 4.5 ± 0.8, 6.3 ± 0.8, 11.3 ± 0.8, 44.7 ± 0.8

C/N=C(/C)C(Cl)ON < C/N=C(/C)C(N)OCl < C=C(NC)C(N)OCl
0.0, 1.4 ± 0.6, 5.7 ± 0.6

CC(/N=C/Cl)c1ccco1 < C=NCC(Cl)c1ccco1 < ClC/N=C/C=C1\CC=CO1 < Cl/C=N\C/C=C1\CC=CO1 < ClCN1CC1c1ccco1
0.0, 4.9 ± 0.7, 10.0 ± 0.7, 15.3 ± 0.7, 16.3 ± 0.7

N/C=N/CCB(O)O < C=NCC(N)B(O)O < NCN1CC1B(O)O < C/[N+](=C\B([O-])O)CN
0.0, 15.5 ± 0.6, 26.2 ± 0.6, 40.6 ± 0.6

CC(=O)C1CPC1 < CC(O)=C1CPC1 < C=C(O)C1CPC1 < C=PC/C=C(/C)O
0.0, 10.2 ± 0.5, 11.0 ± 0.5, 12.0 ± 0.5

CC[C@@H]1C(=O)CNC[C@@H]1F < CCOC1=CC(F)CNC1 < CCOC1=C[C-](F)C[NH2+]C1 < CC[OH+]C1=CC(F)CN[CH-]1
0.0, 17.3 ± 0.7, 88.5 ± 0.7, 99.2 ± 0.7

C=CCC1CN1B(O)O < OB(O)NCC=C1CC1 < OB(O)N1CC1C1CC1 < CC/C=C1\CN1B(O)O < OB(O)[NH+]1[CH-]C1C1CC1
0.0, 0.9 ± 0.6, 6.1 ± 0.6, 6.3 ± 0.6, 50.0 ± 0.6

CC(=C=CN)OC=O < CC(N)C#COC=O < C/C(N)=C/[C]OC=O
0.0, 15.5 ± 0.6, 18.5 ± 0.6

C#C[C@@H]1OC=C[C@H]1C < C#C[C@H]1[C@H](C)[C@H]1C=O < C=C=CO/C=C\C=C < C#CC1[OH+]C=C[C-]1C
0.0, 2.3 ± 0.3, 15.7 ± 0.3, 75.3 ± 0.3